Computed reactions and their energies (electronic energies, gas phase; relative to separate molecules; products apart, ions in contact; closed-shell steps only; machine-learned potential)

From CSC/C(C)=C1/NC(P)O1
  CSC/C(C)=C([O-])/[NH+]=C/P   energy change 19 ± 3 kJ/mol
  CSC/C(C)=C([O-])/[NH+]=C\P   energy change 11 ± 3 kJ/mol
  CSCC(C)C(=O)NC=P   energy change -159 ± 3 kJ/mol
  CSCC(C)C(=N)OC=P   energy change -67 ± 3 kJ/mol
  CSCC(C)=C=N.O=CP   energy change 59 ± 3 kJ/mol
  CSC/C(C)=C(/N)OC=P   energy change -25 ± 3 kJ/mol

* * *

From C[C@@H]1COC(=O)[C@@]1(C)F
  C=C1C(=O)OCC1C.F   energy change 54 ± 3 kJ/mol
  CC1=C(C)C(=O)OC1.F   energy change 12 ± 3 kJ/mol
  C[C@H](C=O)[C@](C)(F)C=O   energy change 87 ± 3 kJ/mol
  C=CCO/C(O)=C(/C)F   energy change 210 ± 3 kJ/mol
  CC1(C)C(=O)OCC1F   energy change -5 ± 3 kJ/mol
  C=C(C)C(C)(F)C(=O)O   energy change 28 ± 3 kJ/mol

* * *

From N=C[C@@H]1C[C@]1(S)Cl
  N/C=C/CC(=S)Cl   energy change -54 ± 2 kJ/mol
  Cl.N=CC1CC1=S   energy change 89 ± 2 kJ/mol
  N=C/C=C(/S)CCl   energy change -42 ± 2 kJ/mol
  CC(C=N)C(=S)Cl   energy change -58 ± 2 kJ/mol

* * *

From CC1=C[C@@](O)(Br)[C@H](S)C1
  Br.CC1=CC(=O)C(S)C1   energy change 23 ± 3 kJ/mol
  Br.CC1=CC(S)C(O)=C1   energy change 82 ± 3 kJ/mol
  CC1=C[C@@H](S)[C@](O)(Br)C1   energy change 0 ± 3 kJ/mol
  CC1=CC(S)C(Br)=C1.O   energy change 73 ± 3 kJ/mol
  CC1=CC(O)(Br)C=C1.S   energy change 116 ± 3 kJ/mol
  C[C@@H]1C[C@@H](S)C(=O)[C@@H]1Br   energy change -22 ± 3 kJ/mol

* * *

From O=C=C1C(F)=NOC[C@@H]2C[C@H]12
  N=C(F)C(=C=O)[C@H]1C[C@H]1C=O   energy change -172 ± 3 kJ/mol
  O=CC1=C/C/C=C\O/N=C\1F   energy change -19 ± 3 kJ/mol
  O=C1ON=C(F)[C@]12C[C@@H]1C[C@@H]12   energy change -68 ± 3 kJ/mol
  C=C1CON=C(F)C(=C=O)C1   energy change -34 ± 3 kJ/mol
  O=CC1=C\C=C/CO/N=C\1F   energy change 82 ± 3 kJ/mol
  O=CC1=C\C/C=C/O/N=C\1F   energy change 193 ± 3 kJ/mol

* * *

From C=C(O)C(=S)Cl.FC1CNN1
  C[C@@](O)(C(=S)Cl)N1C[C@H](F)N1   energy change -93 ± 3 kJ/mol
  C/C(O)=C(\[S-])Cl.FC1C[NH+]=N1   energy change 89 ± 9 kJ/mol